Computed activation energies (electronic energies, gas phase)

# OC1(O)OCC=C1Cl
1. O=C(O)/C(Cl)=C\CO; activation energy 1.64 ± 0.02 eV
2. O.O=C1OCC=C1Cl; activation energy 1.74 ± 0.02 eV  (loss of water)
3. O.Oc1occc1Cl; activation energy 2.67 ± 0.02 eV  (loss of water)
4. OC1=C(Cl)C(O)CO1; activation energy 2.82 ± 0.02 eV  ([1,3] shift of a group)
5. O=C(O)OC/C=C/Cl; activation energy 2.94 ± 0.03 eV

# C=C1CB(CCC)CC(=O)O1
1. CCCB1CC(=O)CC(=O)C1; activation energy 2.20 ± 0.04 eV  ([1,3] shift of a group)
2. CCCB(C=C=O)CC(C)=O; activation energy 2.23 ± 0.03 eV
3. C=C(O)CB(C=C=O)CCC; activation energy 2.58 ± 0.03 eV
4. C=C1C=[B-](CCC)CC(=O)[OH+]1; activation energy 3.01 ± 0.03 eV  (hydrogen shift)
5. C#CCB(CCC)CC(=O)O; activation energy 3.20 ± 0.03 eV

# C/C=C(\S)O[SiH3]
1. CC([SiH3])C(=O)S; activation energy 1.42 ± 0.02 eV  ([1,3] shift of a group)
2. CC=C=S.O[SiH3]; activation energy 1.77 ± 0.02 eV
3. CCC(=S)O[SiH3]; activation energy 2.06 ± 0.02 eV
4. C=CC(=S)O[SiH3].[H][H]; activation energy 2.35 ± 0.02 eV  (loss of hydrogen)

# C#CC(N)(S)CCC
1. C#CC([NH3+])([S-])CCC; activation energy 1.34 ± 0.02 eV  ([1,3] hydrogen shift)
2. C#CC(=N)CCC.S; activation energy 1.67 ± 0.02 eV  (loss of hydrogen sulfide)
3. C=C=C(N)S.C=CC; activation energy 2.53 ± 0.02 eV  (loss of propene)
4. C#C.CCCC(N)=S; activation energy 2.67 ± 0.02 eV  (loss of acetylene)
5. CC1CC(N)=C(S)C1; activation energy 2.94 ± 0.02 eV
6. C#CC(N)=S.CCC; activation energy 3.30 ± 0.02 eV
7. C=C1CCCC1(N)S; activation energy 3.50 ± 0.09 eV